Lowest calculated barriers found (electronic energies, gas phase; reactants and products apart; closed-shell steps only; machine-learned potential)

From C=CC(C)SP.CC1ON=C1Cl
* C=C[C@H](C)SPN1O[C@H](C)[C@@H]1Cl, barrier 144 ± 9 kJ/mol   reaction energy -99 ± 4 kJ/mol  (addition)

From C=CC(O)(CC)C(=C)C
* C=CC1(CC)OC1(C)C, barrier 272 ± 2 kJ/mol   reaction energy 20 ± 2 kJ/mol
* C=CC(=O)C(C)(C)CC, barrier 277 ± 2 kJ/mol   reaction energy -61 ± 2 kJ/mol
* C=C1CCCC1(O)CC, barrier 283 ± 9 kJ/mol   reaction energy -73 ± 2 kJ/mol
* C#C.CCC(O)=C(C)C, barrier 292 ± 2 kJ/mol   reaction energy 147 ± 2 kJ/mol  (loss of acetylene)
* C=CC.C=CC(=O)CC, barrier 354 ± 2 kJ/mol   reaction energy 39 ± 2 kJ/mol  (loss of propene)
* C=CC(=O)C(=C)C.CC, barrier 354 ± 2 kJ/mol   reaction energy 29 ± 2 kJ/mol  (loss of ethane)

From S=C1O[C@H]2CO[C@@H]12
* [S-]C1=COCC=[O+]1, barrier 134 ± 9 kJ/mol   reaction energy 99 ± 9 kJ/mol  (ring opening)
* C1=COC1.O=C=S, barrier 184 ± 9 kJ/mol   reaction energy -76 ± 2 kJ/mol  (retro-[2+2] cycloaddition)
* [S-][C@@H]1O[C@H]2C=[O+][C@@H]12, barrier 289 ± 2 kJ/mol   reaction energy 260 ± 9 kJ/mol  (hydrogen shift)